Isomers, calculated energies in kcal/mol (gas phase, electronic energies; best shapes found; ±0.5 kcal/mol)

isomer,energy
C=CC(=C)C(C)Cl,0.0
C=C/C(=C/C)CCl,0.0
C=C1[C@H](C)C[C@@H]1Cl,5.3
CC(Cl)C1=CCC1,7.8
CC1C/C1=C/CCl,18.8